Loss of methylamine, calculated barrier and reaction energy (electronic energies, gas phase; products apart; closed-shell steps only; from a machine-learned potential, ±0.6 kcal/mol)

barrier, reaction energy in kcal/mol
NCPCCCO>>CN.OCCC=P  67  25
CCC(SC)SCN>>CCC(=S)SC.CN  57  11
CC[C@@](O)(F)[C@H](O)NC>>CCC(O)(F)C=O.CN  48  21
CCCSC(NC)N[SiH2]C>>CCCS/C=N/[SiH2]C.CN  48  12
C/C(=C\N)C(C)(O)CN>>CC(=O)/C(C)=C/N.CN  87  6
CCC(O)(CN)NO>>CCC(=O)NO.CN  67  6